Easiest reactions found, calculated (gas phase, electronic energies; products apart, ions in contact; machine-learned potential)

Reactant: NC1=CC(=O)C=CC1([O-])F
Product: F.N=C1C=C([O-])C=CC1=O
Barrier: 43 ± 3 kJ/mol
Reaction energy: -68 ± 3 kJ/mol

Reactant: NC1=CC(=O)C=CC1([O-])F
Product: NC1=CC([O-])(F)C=CC1=O
Barrier: 68 ± 3 kJ/mol
Reaction energy: 32 ± 3 kJ/mol

Reactant: NC1=CC(=O)C=CC1([O-])F
Product: NC1=CC(=O)C=CC1=O.[F-]
Barrier: 75 ± 3 kJ/mol
Reaction energy: 50 ± 3 kJ/mol

* * *

Reactant: BCC1(C)OP(F)C1(F)F
Product: BOP(F)C(F)(F)C(=C)C
Barrier: 51 ± 3 kJ/mol
Reaction energy: -121 ± 3 kJ/mol

Reactant: BCC1(C)OP(F)C1(F)F
Product: CC1(C(F)(F)PF)CBO1
Barrier: 110 ± 3 kJ/mol
Reaction energy: -61 ± 3 kJ/mol

Reactant: BCC1(C)OP(F)C1(F)F
Product: CC1(CBF)OPC1(F)F
Barrier: 118 ± 3 kJ/mol
Reaction energy: -76 ± 3 kJ/mol

Reactant: BCC1(C)OP(F)C1(F)F
Product: BCC(C)=C(F)F.O=PF
Barrier: 160 ± 3 kJ/mol
Reaction energy: 19 ± 3 kJ/mol

Reactant: BCC1(C)OP(F)C1(F)F
Product: C[C@@]1(CBF)OP(F)[C@H]1F
Barrier: 191 ± 3 kJ/mol
Reaction energy: -199 ± 3 kJ/mol

* * *

Reactant: CCC(C)C(N)(O)O
Product: CCC(C)C(=O)O.N
Barrier: 146 ± 2 kJ/mol
Reaction energy: -23 ± 2 kJ/mol

Reactant: CCC(C)C(N)(O)O
Product: CCC(C)C(N)=O.O
Barrier: 152 ± 2 kJ/mol
Reaction energy: -25 ± 2 kJ/mol

Reactant: CCC(C)C(N)(O)O
Product: CCC(C)C(=N)O.O
Barrier: 205 ± 2 kJ/mol
Reaction energy: 23 ± 2 kJ/mol

Reactant: CCC(C)C(N)(O)O
Product: CCCC.NC(=O)O
Barrier: 317 ± 3 kJ/mol
Reaction energy: -41 ± 2 kJ/mol

Reactant: CCC(C)C(N)(O)O
Product: CC[C-](C)C([NH3+])(O)O
Barrier: 324 ± 2 kJ/mol
Reaction energy: 301 ± 2 kJ/mol

Reactant: CCC(C)C(N)(O)O
Product: CCCC.N=C(O)O
Barrier: 393 ± 2 kJ/mol
Reaction energy: 36 ± 2 kJ/mol

* * *

Reactant: C[C@@H]1N[C@H]2S[C@@]2(C)C1=O
Product: CC1=C(S)NC(C)C1=O
Barrier: 222 ± 9 kJ/mol
Reaction energy: -30 ± 3 kJ/mol

Reactant: C[C@@H]1N[C@H]2S[C@@]2(C)C1=O
Product: C[C@@H]1N=C[C@@](C)(S)C1=O
Barrier: 237 ± 3 kJ/mol
Reaction energy: 7 ± 3 kJ/mol

Reactant: C[C@@H]1N[C@H]2S[C@@]2(C)C1=O
Product: CC1=C([O-])C(C)[NH+]=CS1
Barrier: 251 ± 9 kJ/mol
Reaction energy: 100 ± 3 kJ/mol

Reactant: C[C@@H]1N[C@H]2S[C@@]2(C)C1=O
Product: CC1=C(O)[C@]2(C)S[C@@H]2N1
Barrier: 310 ± 3 kJ/mol
Reaction energy: 45 ± 3 kJ/mol